Isomers, calculated energies in kcal/mol (gas phase, electronic energies; best shapes found; ±0.8 kcal/mol)

| isomer | energy |
|---|---|
| COC1=NCC(C)(C)C=C1Cl | 0 |
| COC1C(Cl)=CC(C)=CN1C | 11 |
| COC1=C(Cl)C=C(C)CN1C | 18 |
| C=C1C=C(Cl)C(OC)N(C)C1 | 21 |
| C=[N+]1CC(C)C=C(Cl)[C-]1OC | 45 |

| isomer | energy |
|---|---|
| C=CC(CSC)C(=C)C=O | 0 |
| C=CC(CSC)C1=COC1 | 28 |
| CSC[C@@H]1C2=CO[C@H]2[C@H]1C | 52 |

| isomer | energy |
|---|---|
| C=CC([O-])(C=C)c1ccc(Cl)cc1 | 0 |
| C=CO[C-](C=C)c1ccc(Cl)cc1 | 4 |
| C=CC(O)(C=C)c1[c-]cc(Cl)cc1 | 16 |
| [CH-]=CC(O)(C=C)c1ccc(Cl)cc1 | 22 |
| C=[C-]C(O)(C=C)c1ccc(Cl)cc1 | 24 |
| C=CC1(C=C)/[C-]=C/C=C(Cl)\C=C/O1 | 94 |

| isomer | energy |
|---|---|
| O=[N+]([O-])NCC(O)CO | 0 |
| NCC(O)CO[N+](=O)[O-] | 16 |
| O=NOCC(O)C[NH2+][O-] | 42 |

| isomer | energy |
|---|---|
| CS(=O)N1C(=O)CC(=O)NC1=O | 0 |
| CS(=O)n1c(O)cc(=O)[nH]c1=O | 3 |
| CS(=O)N1C(=O)CC(O)=NC1=O | 14 |

| isomer | energy |
|---|---|
| C=C(C)C(C)(F)F | 0 |
| CC1CCC1(F)F | 4 |
| C/C(F)=C(/C)CF | 10 |
| CC1(C)CC1(F)F | 16 |